Isomers by computed energy, kcal/mol (gas phase, no zero-point energy; best shapes found; ±0.5 kcal/mol)

OCC1C=CCCC1  0
C=CCC(C=C)CO  22
C=CCC/C=C/CO  22
C=C1CCC1CCO  25

O=C(CCCl)c1ccc(Cl)cc1  0
O/C(=C\CCl)c1ccc(Cl)cc1  10
O=C1C[C@@H](Cl)[C@@H]2C=C(Cl)CC=C12  16

O=C(Cc1cccs1)C(F)F  0
O/C(=C/c1cccs1)C(F)F  4
OC(Cc1cccs1)=C(F)F  14
FC(F)C1=C[C@@H]2SC=C[C@@H]2O1  16
O=C1CC2(C=CCS2)C1(F)F  22

CC(C)CC(=O)CO  0
CC(C)/C=C(\O)CO  13
CC(C)C/C(O)=C\O  15
CC(C)CC1(O)CO1  21